Isomers by computed energy, kcal/mol (gas phase, no zero-point energy; best shapes found)

| isomer | energy |
|---|---|
| OC1CCNSC1 | 0.0 |
| OCC1CNSC1 | 6.2 ± 0.5 |
| C=C(CO)CSN | 15.4 ± 0.5 |
| C=NSCCCO | 19.4 ± 0.5 |
| C=C(CO)CNS | 24.5 ± 0.5 |

---

| isomer | energy |
|---|---|
| O[SiH2]C1=CCCOC1 | 0.0 |
| C=C(CCC=O)O[SiH3] | 15.6 ± 0.6 |
| [SiH3]OC1=CCCOC1 | 16.6 ± 0.6 |
| CC/C=C(\C=O)O[SiH3] | 17.9 ± 0.6 |
| C=C/C=C(\CO)O[SiH3] | 27.1 ± 0.6 |
| OC1=COCCC1[SiH3] | 39.0 ± 0.6 |

---

| isomer | energy |
|---|---|
| O=C1C(=S)C(S)=C1O | 0.0 |
| O=CC(=O)C(S)=C=S | 7.7 ± 2.1 |
| O=C1C(=S)C(=S)C1O | 24.0 ± 2.1 |
| O=C=C([S-])C(=S)C=[OH+] | 30.7 ± 2.1 |
| O=C(C=[OH+])C([S-])=C=S | 32.2 ± 2.1 |
| O=C1C(=[OH+])C(=S)C1[S-] | 43.8 ± 2.1 |

---

| isomer | energy |
|---|---|
| OC[C@H]1C[C@@H](CCl)CN1 | 0.0 |
| CC(Cl)(/C=C/CO)CN | 10.6 ± 0.6 |
| NCC(/C=C/CO)CCl | 14.3 ± 0.6 |
| OCC[C@H]1NC[C@@H]1CCl | 20.2 ± 0.6 |
| OCC[C@H]1NC[C@H]1CCl | 24.5 ± 0.6 |

---

| isomer | energy |
|---|---|
| O=CCC(Cl)CF | 0.0 |
| C[C@@H](Cl)[C@H](F)C=O | 0.3 ± 0.5 |
| C=C(O)C(F)CCl | 6.1 ± 0.5 |
| O[C@H]1C[C@@H](Cl)[C@@H]1F | 9.9 ± 0.5 |
| O[C@H]1C[C@H]1[C@@H](F)Cl | 16.1 ± 0.5 |
| O[C@@H]1[C@@H](F)[C@@H]1CCl | 20.1 ± 0.5 |

---

| isomer | energy |
|---|---|
| C=C=C1SCCC1C | 0.0 |
| C=CC(=S)C(C)C=C | 5.4 ± 0.6 |
| CC1C#CCSCC1 | 19.6 ± 0.6 |
| C=C=C(S)C(C)C=C | 20.6 ± 0.6 |
| C=CCCSC#CC | 21.5 ± 0.6 |

---

| isomer | energy |
|---|---|
| C=C1SC(=N)CC1(C)N | 0.0 |
| CC1(N)CC(=N)CC1=S | 2.5 ± 0.6 |
| CC(=S)C(C)(N)CC#N | 2.8 ± 0.6 |
| C=C(S)C(C)(N)CC#N | 7.7 ± 0.6 |
| C=C(N)SC(=C)C(C)=N | 20.6 ± 0.6 |
| CC(=S)C(C)(N)C=C=N | 29.9 ± 0.6 |

---

| isomer | energy |
|---|---|
| CC1(F)C=CNS1 | 0.0 |
| C/C(F)=C/C=[NH+]\[S-] | 11.6 ± 0.5 |
| C/C(F)=C\C=[NH+]/[S-] | 13.7 ± 0.6 |

---

| isomer | energy |
|---|---|
| O=C1O[C@]23CNC[C@]12C3 | 0.0 |
| C=C1CNCC(=C=O)O1 | 7.7 ± 0.6 |
| CC12CN1CC(=C=O)O2 | 12.9 ± 0.6 |
| C=NCC(=C)OC=C=O | 21.8 ± 0.6 |
| C=C=CNCC(O)=C=O | 27.2 ± 0.6 |
| C=C1C=[NH+]C/C(=C\[O-])O1 | 29.0 ± 2.2 |
| C#CCNCC(O)=C=O | 30.4 ± 0.6 |
| O=C1CNCC#COC1 | 35.7 ± 0.6 |

---

| isomer | energy |
|---|---|
| C=C(C#CC(C)F)C(N)=O | 0.0 |
| C=C(C#CC(C)F)C(=N)O | 12.3 ± 0.7 |
| CC(=C=C1CC1F)C(N)=O | 19.3 ± 0.7 |